Calculated reactions and barriers (gas phase, electronic energies; products apart; closed-shell steps only; from a machine-learned potential)

CO[C@H:1]1[CH2:2][C@:3]1(C)Cl>>CO[CH2:1]/[CH:2]=[C:3](\C)Cl
broken C1–C3, C2–H4; formed C1–H4
activation energy 278 ± 2 kJ/mol; energy change -26 ± 2 kJ/mol

CO[C@@H]1C[C@@:1]1([CH3:2])[Cl:3]>>COC1C[C:1]1=[CH2:2].[ClH:3]
broken C1–Cl3, C2–H4; formed Cl3–H4
activation energy 284 ± 2 kJ/mol; energy change 133 ± 2 kJ/mol

CO[C@@H:1]1[CH2:2][C@@:3]1(C)Cl>>CO/[CH:1]=[CH:2]/[CH:3](C)Cl
broken C1–C3, C2–H4; formed C3–H4
activation energy 287 ± 9 kJ/mol; energy change -48 ± 2 kJ/mol

CO[C@H]1[CH2:1][C@@:2]1(Cl)[CH3:3]>>COC([CH3:1])[C:2](Cl)=[CH2:3]
broken C1–C2, C3–H4; formed C1–H4
activation energy 312 ± 9 kJ/mol; energy change -35 ± 2 kJ/mol

CO[C@H:1]1C[C@:2]1(C)[Cl:3]>>CO[C:1]1=[C:2](C)C1.[ClH:3]
broken C1–H4, C2–Cl3; formed Cl3–H4
activation energy 321 ± 2 kJ/mol; energy change 165 ± 2 kJ/mol

C(C1C[CH:2]=[CH:3]N1)[NH2:1]>>C1[C@@H]2C[CH2:2][C@@H:3](N2)[NH:1]1
broken N1–H4; formed N1–C3, C2–H4
activation energy 255 ± 2 kJ/mol; energy change -18 ± 2 kJ/mol

NCC1C[CH:1]=[CH:2]N1>>NCC1C[CH2:1][C:2]N1
broken C2–H3; formed C1–H3
activation energy 267 ± 2 kJ/mol; energy change 118 ± 2 kJ/mol

NC[CH:1]1NC=C[CH2:2]1>>NC/[CH:1]=[NH+]/[CH-]C=[CH2:2]
broken C1–C2
activation energy 287 ± 2 kJ/mol; energy change 165 ± 2 kJ/mol

C(C1C[CH:2]=[CH:3]N1)[NH2:1]>>C1[C@@H]2C[C@H:2]([NH:1]1)[CH2:3]N2
broken N1–H4; formed N1–C2, C3–H4
activation energy 325 ± 9 kJ/mol; energy change 2 ± 2 kJ/mol

N[CH2:1][CH:2]1CC=C[NH:3]1>>C1=C[N:3]=[CH:2]C1.N[CH3:1]
broken C1–C2, N3–H4; formed C1–H4
activation energy 416 ± 2 kJ/mol; energy change 78 ± 2 kJ/mol

C1=CN[CH:3]([CH2:2][NH2:1])C1>>C1=CN[CH2:3]C1.[NH:1]=[CH2:2]
broken N1–H4, C2–C3; formed C3–H4
activation energy 451 ± 2 kJ/mol; energy change 109 ± 2 kJ/mol